Easiest reactions found, calculated (gas phase, no zero-point energy; reactants and products apart; closed-shell steps only; from a machine-learned potential)

**CCC(C)OOCNC**

| product | barrier (kJ/mol) | reaction energy (kJ/mol) |
|---|---|---|
| CCC(C)O.CNC=O | 180 ± 9 | -274 ± 3 |
| CC[C@H](C)O[C@H](O)NC | 233 ± 3 | -267 ± 3 |
| C/C=C/C.CNCOO | 281 ± 3 | +81 ± 3 |
| C=CCC.CNCOO | 308 ± 3 | +91 ± 3 |

---

**CN(C)C1(C)NC(O)=C=CP1**

| product | barrier (kJ/mol) | reaction energy (kJ/mol) |
|---|---|---|
| CN(C)C1(C)NC(=O)C=CP1 | 78 ± 3 | -213 ± 3 |
| CN(C)C(C)(N)PC=C=C=O | 203 ± 3 | +3 ± 3 |
| C.CN(C)C1=NC(O)=C=CP1 | 338 ± 4 | +22 ± 3 |

---

**COC1(C)C(=N)C1=S**

| product | barrier (kJ/mol) | reaction energy (kJ/mol) |
|---|---|---|
| C=O.CC1=C(N)C1=S | 167 ± 3 | -57 ± 2 |
| C=O.CC1=C(S)C1=N | 180 ± 3 | +7 ± 2 |

---

**C=C(C)OC#CCl**

| product | barrier (kJ/mol) | reaction energy (kJ/mol) |
|---|---|---|
| CC1=[O+][C-]=C(Cl)C1 | 175 ± 2 | +39 ± 2 |
| C#CC.O=C=CCl | 184 ± 2 | -1 ± 2 |
| C=C=C.O=C=CCl | 198 ± 2 | +5 ± 2 |
| C[C@]12C[C@@]1(Cl)[C]O2 | 237 ± 2 | +121 ± 2 |
| C=C=C.OC#CCl | 302 ± 2 | +138 ± 2 |

---

**C=C(N)OCO.O=NC#CO**

| product | barrier (kJ/mol) | reaction energy (kJ/mol) |
|---|---|---|
| [NH2+]=C(CC(O)=C=N[O-])OCO | 19 ± 3 | -121 ± 3 |
| C=C(N)OCOC(O)=C=NO | 85 ± 3 | -163 ± 3 |

---

**C=C(C(C)C)N(C)C**

| product | barrier (kJ/mol) | reaction energy (kJ/mol) |
|---|---|---|
| C=C([C-](C)C)[NH+](C)C | 299 ± 2 | +243 ± 2 |
| C=C(CCC)N(C)C | 583 ± 3 | -2 ± 2 |

---

**C=C=CN.OC1CCN1O**

| product | barrier (kJ/mol) | reaction energy (kJ/mol) |
|---|---|---|
| C=C[C@H](N)O[C@@H]1CCN1O | 137 ± 3 | -120 ± 3 |
| C=C[C@H](N)ON1CC[C@H]1O | 153 ± 3 | -135 ± 3 |
| C/C(=C\N)OC1CCN1O | 208 ± 3 | -126 ± 3 |

---

**C=C(C=[NH2+])CN**

| product | barrier (kJ/mol) | reaction energy (kJ/mol) |
|---|---|---|
| C=C(C=N)C[NH3+] | 15 ± 2 | +2 ± 2 |
| NC=C1C[NH2+]C1 | 162 ± 2 | +78 ± 2 |
| C/C(C=[NH2+])=C/N | 263 ± 2 | -29 ± 2 |
| C=C1CNC1[NH3+] | 345 ± 2 | +106 ± 2 |